FCC1CO1 with 14 partners: lowest computed barriers found (gas phase, electronic energies; reactants and products apart; closed-shell steps only)

- methylenetrimethylphosphorane → CP(C)(C)(F)CCC1CO1 (barrier 113 ± 3 kJ/mol, reaction energy -204 ± 3 kJ/mol)
- dimethylborane → CB(C)[C@H]1O[C@H]1CF.[H][H] (barrier 127 ± 2 kJ/mol, reaction energy 4 ± 2 kJ/mol)
- hydrogen chloride → OCC(Cl)CF (barrier 145 ± 2 kJ/mol, reaction energy -133 ± 2 kJ/mol)
- dimethylamine → CN(C)CC(O)CF (barrier 176 ± 2 kJ/mol, reaction energy -153 ± 2 kJ/mol)
- nitrone → CN(O)C[C@H]1O[C@@H]1CF (barrier 178 ± 3 kJ/mol, reaction energy -100 ± 3 kJ/mol)
- hydrogen fluoride → OC(CF)CF (barrier 182 ± 2 kJ/mol, reaction energy -109 ± 2 kJ/mol)
- hydrazine → NNCC(O)CF (barrier 194 ± 2 kJ/mol, reaction energy -150 ± 2 kJ/mol)
- methanol → COC(CO)CF (barrier 194 ± 2 kJ/mol, reaction energy -123 ± 2 kJ/mol)
- water → OCC(O)CF (barrier 204 ± 2 kJ/mol, reaction energy -115 ± 2 kJ/mol)
- aniline → OCC(CF)Nc1ccccc1 (barrier 206 ± 4 kJ/mol, reaction energy -132 ± 4 kJ/mol)
- 1-methoxybutadiene → C/C=C\[C@H](OC)[C@H]1O[C@@H]1CF (barrier 222 ± 3 kJ/mol, reaction energy -84 ± 3 kJ/mol)
- N,N-dimethylvinylamine → CN(C)[C@H]1C[C@H](CF)CO1 (barrier 227 ± 3 kJ/mol, reaction energy -195 ± 3 kJ/mol)
- silane → CC(CF)O[SiH3] (barrier 231 ± 2 kJ/mol, reaction energy -284 ± 2 kJ/mol)
- methyl vinyl ether → CO[C@H]1CC[C@H](CF)O1 (barrier 238 ± 3 kJ/mol, reaction energy -224 ± 3 kJ/mol)